Calculated relative energies of isomers, kcal/mol (gas phase, electronic energies; best shapes found; ±0.8 kcal/mol)

CC(=O)OC(N)CCC(=O)O < CC(=O)OC(N)CC=C(O)O < C=C(O)OC(N)CCC(=O)O < C[C@]1(O)OC(O)=CC[C@@H](N)O1
0, 26, 28, 36